Isomers by computed energy, kcal/mol (gas phase, electronic energies; best shapes found; machine-learned potential)

CC(F)C1(F)OCCO1 < CC1(C(F)F)OCCO1 < C=COC(C)(O)C(F)F < CC(OCC=O)C(F)F < C=C(OCCO)C(F)F < CC(OCCO)=C(F)F
0.0, 6.9 ± 0.6, 14.5 ± 0.6, 15.1 ± 0.6, 27.7 ± 0.6, 31.5 ± 0.6

C=C1[C@H](C(C)=O)[C@@H]1N < C#CC(N)/C=C(/C)O < C=C1/C(=C(\C)O)C1N < C=C(C=[NH2+])/C=C(\C)[O-]
0.0, 3.9 ± 0.6, 17.5 ± 0.6, 18.0 ± 2.1